Calculated reaction energies (gas phase, electronic energies; products apart; ±0.6 kcal/mol)

reaction, reaction energy (kcal/mol)
C=CC(C=N)(C=O)SC >> C=C/C(C=O)=C\N.C=S  14.8
C=CC(C=N)(C=O)SC >> C/C=C(\C=N)C=O.C=S  19.0
C=CC(C=N)(C=O)SC >> C#C.CS/C(C=N)=C\O  35.8
C=CC(C=N)(C=O)SC >> C=C[C@]1(SC)C=N[C@@H]1O  15.4
COC(S)(C=N)SC >> COC(=S)C=N.CS  4.1
COC(S)(C=N)SC >> CO.CSC(=S)C=N  3.2
COC(S)(C=N)SC >> C=S.CO/C(S)=C\N  24.3
COC(S)(C=N)SC >> CO.CSC(S)=C=N  21.7